Isomers by computed energy, kcal/mol (gas phase, electronic energies; best shapes found; ±0.6 kcal/mol)

C=CC(=O)C(=O)Cl < O=C(Cl)C1=CCO1 < O/C(Cl)=C1/C=CO1
0.0, 23.4, 43.5

---

C/C=C(\C#N)B(C)C < C=CC(=C=N)B(C)C < [C-]#[N+]/C(C)=C\B(C)C < C=CC1(B(C)C)C=N1
0.0, 22.4, 24.8, 49.4